Computed reactant, transition state and product (electronic energies, gas phase; machine-learned potential, ±0.7 kcal/mol)

CN(C)C(O)(O)CC(F)F → CN(C)C(=O)CC(F)F.O (loss of water)

Reactant (Å):
C -0.5 -0.6 0.2
O -0.5 -1.8 1.0
O -1.7 0.0 0.2
C -0.3 -1.1 -1.3
N 0.6 0.2 0.6
C 0.5 1.6 0.3
C 1.0 0.0 2.0
C -0.2 -0.1 -2.4
F -1.1 0.8 -2.5
F 1.1 0.5 -2.4
H -1.3 -2.2 0.7
H -1.8 0.3 1.2
H 0.5 -1.8 -1.3
H -1.2 -1.7 -1.5
H -0.2 2.1 1.0
H 1.5 2.1 0.4
H 0.1 1.8 -0.7
H 0.2 0.3 2.7
H 1.8 0.7 2.2
H 1.3 -1.0 2.2
H -0.2 -0.7 -3.4

Transition state (Å), 31.9 kcal/mol above it:
C -0.1 -0.8 0.1
O -0.2 -1.9 0.8
O -2.1 -0.7 0.3
C -0.1 -1.0 -1.4
N 0.5 0.2 0.7
C 0.5 1.6 0.3
C 0.8 0.1 2.2
C 0.1 0.0 -2.4
F -0.9 1.0 -2.4
F 1.3 0.7 -2.3
H -1.3 -1.7 0.9
H -2.4 -0.1 0.9
H 0.7 -1.7 -1.5
H -1.0 -1.6 -1.6
H 0.1 2.2 1.1
H 1.5 1.9 0.0
H -0.1 1.7 -0.6
H -0.1 0.4 2.7
H 1.6 0.7 2.4
H 1.0 -0.9 2.4
H 0.0 -0.4 -3.4

Product (Å), at -20.1 kcal/mol:
C -0.1 -0.3 0.3
O 0.1 -1.4 0.9
O -1.2 -3.5 -0.3
C -0.8 -0.4 -1.0
N 0.2 0.9 0.9
C 0.0 2.2 0.2
C 0.9 0.9 2.1
C 0.1 -0.4 -2.2
F 0.7 0.9 -2.3
F 1.1 -1.2 -2.0
H -0.6 -2.9 0.2
H -1.0 -4.4 0.0
H -1.4 -1.3 -1.0
H -1.5 0.4 -1.2
H -0.4 2.9 1.0
H 1.0 2.6 -0.1
H -0.6 2.1 -0.6
H 0.4 1.5 2.8
H 1.9 1.4 2.0
H 1.1 -0.1 2.5
H -0.3 -0.6 -3.1

Changing bonds at start, saddle and product (Å; atoms numbered as listed): C1–O3 1.41, 2.00, 3.42; O2–H11 0.96, 1.09, 1.85; O3–H11 2.36, 1.41, 0.97


COCS/C=C1/CNOC1C → C/C=C(/C=[S+]/COC)CN[O-] (ring opening)

Reactant (Å):
C 3.0 0.7 -2.6
O 3.0 0.7 -1.2
C 2.2 1.6 -0.6
S 0.4 1.2 -0.7
C 0.4 -0.2 0.2
C -0.7 -0.7 0.8
C -0.7 -1.9 1.7
N -1.8 -1.6 2.7
O -2.8 -0.9 1.9
C -2.0 -0.1 0.9
C -2.8 -0.0 -0.4
H 3.7 0.0 -2.9
H 2.0 0.5 -3.0
H 3.2 1.7 -3.0
H 2.4 1.7 0.5
H 2.3 2.6 -1.0
H 1.3 -0.8 0.2
H 0.2 -2.1 2.2
H -1.1 -2.8 1.2
H -1.5 -0.9 3.3
H -2.0 0.9 1.4
H -2.4 0.6 -1.1
H -3.8 0.3 -0.2
H -2.9 -1.0 -0.8

Transition state (Å), 41.9 kcal/mol above it:
C 3.0 1.1 -2.1
O 3.1 1.0 -0.7
C 2.4 1.9 -0.0
S 0.6 1.8 -0.2
C 0.4 0.2 0.5
C -0.8 -0.5 0.5
C -0.8 -1.9 1.2
N -1.6 -1.7 2.4
O -2.8 -1.2 2.1
C -2.0 -0.0 -0.0
C -3.1 -0.8 -0.7
H 3.7 0.3 -2.6
H 2.0 0.9 -2.4
H 3.3 2.1 -2.5
H 2.7 1.8 1.0
H 2.6 2.9 -0.4
H 1.3 -0.2 1.0
H 0.2 -2.2 1.4
H -1.3 -2.6 0.5
H -1.1 -1.3 3.1
H -2.1 1.1 -0.1
H -2.9 -0.8 -1.8
H -4.0 -0.4 -0.5
H -3.1 -1.8 -0.4

Product (Å), at 39.4 kcal/mol:
C 3.3 1.3 -1.8
O 3.2 1.1 -0.4
C 2.3 2.0 0.2
S 0.6 1.7 -0.3
C 0.3 0.2 0.4
C -0.9 -0.6 0.2
C -0.9 -1.9 0.9
N -1.5 -1.8 2.3
O -2.7 -1.7 2.4
C -2.0 -0.1 -0.4
C -3.3 -0.8 -0.7
H 4.0 0.6 -2.2
H 2.3 1.1 -2.3
H 3.6 2.3 -2.1
H 2.4 1.8 1.2
H 2.5 3.0 -0.1
H 1.2 -0.3 0.9
H 0.1 -2.3 1.0
H -1.5 -2.6 0.4
H -0.9 -1.4 3.0
H -1.9 0.9 -0.9
H -3.5 -0.9 -1.7
H -4.1 -0.2 -0.2
H -3.3 -1.7 -0.2

Bond lengths, start to saddle to product (Å; atoms in order): O9–C10 1.44, 2.58, 3.40


CCCC(=O)OCO → C=O.CCCC(=O)O (loss of formaldehyde)

Reactant (Å):
C -2.0 2.3 0.2
C -1.3 1.0 -0.3
C 0.0 0.7 0.3
C 0.7 -0.5 -0.2
O 0.9 -0.7 -1.4
O 1.0 -1.4 0.7
C 1.6 -2.6 0.2
O 2.8 -2.3 -0.3
H -1.4 3.2 -0.0
H -2.9 2.5 -0.3
H -2.2 2.2 1.3
H -2.0 0.2 -0.2
H -1.2 1.1 -1.4
H -0.1 0.6 1.4
H 0.7 1.6 0.2
H 0.9 -3.0 -0.5
H 1.7 -3.2 1.1
H 2.7 -1.9 -1.1

Transition state (Å), 23.6 kcal/mol above it:
C -2.0 2.3 0.0
C -1.2 1.0 -0.4
C 0.1 0.8 0.4
C 0.8 -0.4 0.0
O 1.3 -0.5 -1.1
O 0.8 -1.4 0.9
C 1.6 -2.8 0.2
O 2.6 -2.4 -0.6
H -1.3 3.1 -0.2
H -2.9 2.4 -0.6
H -2.2 2.3 1.1
H -1.9 0.1 -0.2
H -1.0 1.0 -1.4
H -0.1 0.8 1.5
H 0.7 1.7 0.2
H 0.7 -3.2 -0.3
H 1.9 -3.3 1.1
H 2.0 -1.4 -1.1

Product (Å), at 7.7 kcal/mol:
C -2.1 2.4 -0.3
C -1.4 1.1 -0.5
C -0.1 1.0 0.5
C 0.6 -0.3 0.4
O 1.5 -0.2 -0.6
O 0.3 -1.2 1.0
C 2.3 -3.5 0.2
O 2.7 -2.8 -0.6
H -1.5 3.2 -0.6
H -3.0 2.4 -1.0
H -2.5 2.5 0.7
H -2.0 0.2 -0.2
H -1.0 0.9 -1.5
H -0.5 1.2 1.5
H 0.5 1.9 0.2
H 1.5 -3.3 0.8
H 2.7 -4.6 0.2
H 1.9 -1.1 -0.6

Bond lengths, start to saddle to product (Å; atoms in order): O6–C7 1.44, 1.79, 3.13; O8–H18 0.96, 1.29, 1.80; O5–H18 2.21, 1.13, 0.98